[R]c1ccccc1 with hydrogen chloride (addition): computed barriers against R (electronic energies, gas phase; relative to separate molecules; lowest routes found; from a machine-learned potential, ±0.7 kcal/mol)

R = 2-oxopropyl: CC(=O)Cc1ccccc1.Cl → CC(=O)CC1=CC(Cl)CC=C1

| R | barrier (kcal/mol) | reaction energy (kcal/mol) |
|---|---|---|
| 2-hydroxyethyl | 40.9 | +15.7 |
| cyclopropyl | 44.3 | +15.4 |
| 2-oxopropyl | 46.3 | +15.5 |
| aminomethyl | 46.3 | +14.2 |
| fluoromethyl | 48.5 | +14.6 |
| dihydroxyboryl | 50.0 | +15.8 |
| carbamoyl | 50.0 | +15.7 |
| formyl | 53.9 | +15.2 |